Computed reactions, easiest found (electronic energies, gas phase; products apart; machine-learned potential, ±0.5 kcal/mol)

**BrC1=CNSCC1**

| product | barrier (kcal/mol) | reaction energy (kcal/mol) | kind |
|---|---|---|---|
| C=C(Br)C=N.C=S | 44.5 | 33.1 | retro-[4+2] cycloaddition |
| N=CC(Br)CC=S | 63.7 | 6.3 |  |
| N/C=C(/Br)CC=S | 71.0 | 6.9 |  |
| BrCC1=CNSC1 | 90.0 | 2.5 |  |


**F[C@H]1C=C2O[C@H](Cl)[C@H]21**

| product | barrier (kcal/mol) | reaction energy (kcal/mol) | kind |
|---|---|---|---|
| O=C=CC(F)/C=C/Cl | 15.6 | -59.1 |  |
| F/C=C\C1=CC(Cl)O1 | 24.0 | -39.4 | ring opening |